Calculated start, saddle point and product (electronic energies, gas phase; ±0.8 kcal/mol)

C=C(C)C(N)(O)CNC(C)=O → C=C(C)C(=O)CNC(C)=O.N (loss of ammonia)

Start (Å)
C 0.71 1.12 -0.09
O 1.02 2.48 0.23
N 1.35 0.79 -1.33
C -0.82 1.06 -0.28
C 1.13 0.29 1.11
C 0.91 0.91 2.46
C 1.61 -0.95 0.97
N -1.37 -0.28 -0.35
C -1.44 -0.99 -1.50
C -2.02 -2.38 -1.38
O -1.06 -0.54 -2.58
H 1.28 2.87 -0.61
H 2.24 0.33 -1.21
H 0.75 0.27 -1.97
H -1.28 1.58 0.55
H -1.06 1.58 -1.20
H -0.13 1.21 2.59
H 1.17 0.21 3.25
H 1.51 1.81 2.56
H 1.75 -1.40 -0.00
H 1.87 -1.54 1.84
H -1.58 -0.76 0.50
H -1.25 -3.10 -1.65
H -2.83 -2.47 -2.10
H -2.39 -2.60 -0.39

Saddle point (Å), 35.2 kcal/mol above the start
C 0.62 1.18 0.03
O 0.98 2.50 0.13
N 1.31 0.91 -1.30
C -0.90 1.06 -0.17
C 1.12 0.30 1.16
C 0.95 0.90 2.52
C 1.66 -0.90 0.96
N -1.43 -0.28 -0.31
C -1.37 -0.99 -1.46
C -2.00 -2.35 -1.44
O -0.83 -0.54 -2.47
H 1.44 2.08 -1.10
H 2.17 0.38 -1.20
H 0.70 0.51 -2.03
H -1.37 1.53 0.68
H -1.16 1.64 -1.06
H -0.11 1.04 2.75
H 1.38 0.26 3.28
H 1.41 1.89 2.54
H 1.76 -1.34 -0.03
H 2.01 -1.50 1.79
H -1.81 -0.74 0.50
H -1.25 -3.09 -1.70
H -2.77 -2.38 -2.21
H -2.44 -2.61 -0.48

Product (Å), +3.0 kcal/mol from the start
C -0.07 1.27 1.20
O -0.64 1.95 2.04
N 1.58 0.57 -2.93
C -0.70 1.15 -0.18
C 1.16 0.51 1.54
C 1.60 0.61 2.97
C 1.79 -0.23 0.63
N -1.63 0.03 -0.15
C -1.54 -1.05 -0.96
C -2.60 -2.10 -0.75
O -0.67 -1.18 -1.81
H 1.43 1.15 -3.74
H 2.42 0.03 -3.10
H 0.81 -0.09 -2.88
H -1.24 2.07 -0.38
H 0.02 0.97 -0.98
H 0.81 0.30 3.64
H 2.48 -0.00 3.14
H 1.84 1.65 3.23
H 1.46 -0.29 -0.40
H 2.68 -0.79 0.89
H -2.35 0.05 0.55
H -2.12 -3.07 -0.65
H -3.23 -2.13 -1.64
H -3.22 -1.91 0.12

Bond lengths, start to saddle to product (Å; atoms in order): C1-N3 1.44, 1.53, 4.49; O2-H12 0.96, 1.38, 6.19; N3-H12 2.20, 1.20, 1.01